Calculated reactions, lowest barriers found (electronic energies, gas phase; closed-shell steps only; ±4 kJ/mol)

From CC(=O)O[C@@H]1C(=O)NC(=O)[C@@H]1[N+](=O)[O-]

| product | reaction energy (kJ/mol) | barrier (kJ/mol) |
|---|---|---|
| CC(=O)O[C@@H]1C([O-])=NC(=O)[C@@H]1[N+](=O)O | +232 | 234 |